Loss of ethane, calculated barrier and reaction energy (gas phase, electronic energies; products apart; closed-shell steps only; machine-learned potential)

(barrier, reaction energy; kcal/mol)
- CC[C@@](O)(F)[C@H](C)N → CC.CC(N)C(=O)F: 90 ± 1, 11 ± 1
- CC[C@@]1(C)CN[C@@H](C)C1=O → C=C1CNC(C)C1=O.CC: 82 ± 2, 24 ± 1
- CCC(=O)/C(CC)=N\C → C=NC(=C=O)CC.CC: 83 ± 1, 31 ± 1
- C=C[SiH](C)CSCC → C=C[Si]1(C)CS1.CC: 78 ± 2, 0 ± 1
- CCC(C)(S)OCC(=N)Br → CC.CC(=S)OCC(=N)Br: 80 ± 1, 8 ± 1
- CC/C(CF)=N\O → CC.[O-][N+]#CCF: 81 ± 1, 37 ± 1